Computed reactant, transition state and product (gas phase, no zero-point energy; ±0.6 kcal/mol)

CC1=COC(=N)C1(C)N → C/C(=C/O)C(C)(N)C#N

19
reactant, positions in Å
C 0.920 1.449 1.527
C 0.049 0.955 0.427
C -0.786 1.655 -0.334
O -1.469 0.906 -1.287
C -1.054 -0.397 -1.135
N -1.488 -1.371 -1.803
C -0.009 -0.484 -0.025
C 1.314 -0.976 -0.598
N -0.399 -1.368 1.070
H 0.759 2.511 1.702
H 0.716 0.906 2.449
H 1.973 1.298 1.289
H -1.021 2.706 -0.343
H -2.190 -1.074 -2.475
H 1.658 -0.318 -1.394
H 2.063 -1.016 0.190
H 1.178 -1.975 -1.013
H -1.294 -1.073 1.445
H -0.541 -2.299 0.695

19
transition state, 63 kcal/mol above the reactant
C 0.375 1.294 1.655
C -0.065 0.806 0.312
C -0.677 1.567 -0.636
O -1.044 1.065 -1.790
C -1.056 -0.908 -0.881
N -2.145 -1.081 -1.323
C 0.164 -0.647 -0.079
C 1.411 -0.856 -0.924
N 0.200 -1.511 1.090
H 0.182 2.364 1.722
H -0.152 0.811 2.480
H 1.441 1.130 1.820
H -0.860 2.625 -0.442
H -2.193 -0.041 -1.752
H 1.362 -0.230 -1.811
H 2.272 -0.572 -0.322
H 1.516 -1.901 -1.222
H -0.625 -1.395 1.664
H 0.277 -2.483 0.825

19
product, 7 kcal/mol relative to the reactant
C 0.541 1.298 1.452
C -0.171 0.778 0.232
C -0.820 1.653 -0.550
O -1.510 1.478 -1.703
C -1.076 -1.216 -0.922
N -1.923 -1.623 -1.601
C 0.008 -0.706 -0.049
C 1.340 -0.951 -0.766
N 0.024 -1.446 1.212
H 0.504 2.386 1.465
H 0.095 0.930 2.374
H 1.587 0.992 1.463
H -0.812 2.699 -0.276
H -1.677 0.546 -1.881
H 1.352 -0.435 -1.724
H 2.146 -0.573 -0.141
H 1.494 -2.016 -0.935
H -0.853 -1.322 1.704
H 0.132 -2.436 1.029

Bond lengths, start to saddle to product (Å; atoms in order): O4–C5 1.38, 2.17, 2.84; N6–H14 1.02, 1.13, 2.20; O4–H14 2.42, 1.60, 0.96